Calculated reaction path (gas phase, electronic energies; ±0.7 kcal/mol)

C=C(C)C(=N)COC(C)=O → C=C(C)C1=COC(C)(O)N1

21
reactant, positions in Å
C 0.636 0.396 0.131
C -0.124 -0.097 -1.077
N 0.214 1.429 0.743
C 1.843 -0.392 0.512
C 1.740 -1.890 0.471
C 2.963 0.242 0.870
O -1.330 0.617 -1.280
C -2.316 0.293 -0.414
C -3.484 1.214 -0.570
O -2.235 -0.619 0.366
H 0.473 0.063 -1.974
H -0.333 -1.160 -0.975
H 0.810 1.623 1.546
H 2.624 -2.344 0.911
H 0.859 -2.236 1.013
H 1.652 -2.252 -0.555
H 3.842 -0.309 1.175
H 3.029 1.321 0.851
H -3.198 2.196 -0.198
H -4.322 0.833 0.003
H -3.749 1.318 -1.619

21
transition state, 52.4 kcal/mol above the reactant
C 0.411 0.040 -0.172
C -0.280 -0.520 -1.289
N -0.443 0.851 0.431
C 1.701 -0.380 0.371
C 2.184 -1.747 -0.012
C 2.406 0.460 1.140
O -1.328 0.382 -1.571
C -1.854 0.492 -0.233
C -2.833 1.612 -0.099
O -2.204 -0.690 0.202
H 0.194 -0.978 -2.141
H -1.090 -1.210 -0.477
H -0.366 0.987 1.429
H 3.171 -1.932 0.402
H 1.499 -2.512 0.353
H 2.239 -1.851 -1.096
H 3.374 0.173 1.527
H 2.048 1.454 1.366
H -2.399 2.541 -0.460
H -3.121 1.715 0.944
H -3.716 1.364 -0.681

21
product, +4.7 kcal/mol relative to the reactant
C 0.386 -0.145 -0.155
C -0.211 -0.580 -1.274
N -0.524 0.722 0.501
C 1.729 -0.407 0.325
C 2.561 -1.355 -0.488
C 2.198 0.174 1.439
O -1.494 -0.096 -1.382
C -1.824 0.469 -0.111
C -2.662 1.703 -0.299
O -2.589 -0.442 0.632
H 0.153 -1.176 -2.090
H -2.103 -1.272 0.660
H -0.566 0.608 1.504
H 3.552 -1.460 -0.053
H 2.098 -2.342 -0.537
H 2.672 -0.994 -1.511
H 3.198 -0.031 1.788
H 1.607 0.879 2.006
H -2.104 2.431 -0.879
H -2.905 2.124 0.673
H -3.581 1.440 -0.815

Bond lengths, start to saddle to product (Å; atoms in order): C2–H12 1.09, 1.34, 2.79; N3–C8 3.00, 1.60, 1.46; O10–H12 2.39, 1.40, 0.96